Calculated relative energies of isomers, kJ/mol (gas phase, electronic energies; best shapes found; ±3 kJ/mol)

| isomer | energy |
|---|---|
| C[SiH](N)Cc1cccs1 | 0 |
| N[SiH2]CCc1cccs1 | 54 |
| NC[SiH2]Cc1cccs1 | 151 |
| NC[SiH2]/C=C1/C=CCS1 | 210 |
| C=C1C=CC([SiH2]CN)S1 | 220 |
| [NH3+]C[SiH-]Cc1cccs1 | 331 |
| NC[SiH2]C=C=C/C=C\S | 347 |

| isomer | energy |
|---|---|
| CC1CCC(=O)C1=N | 0 |
| CCCCC(=O)C#N | 32 |
| CCC/C=C(/O)C#N | 56 |